Calculated relative energies of isomers, kcal/mol (gas phase, no zero-point energy; best shapes found)

CC1(C)S[C@@H]2CC[C@@]21C  0.0
C=C(C)[C@@]1(C)CC[C@H]1S  5.1 ± 0.6
CC(C)(S)C1(C)C=CC1  10.0 ± 0.6

---

COC[N+]#C/C=C/CCO  0.0
C/[O+]=C\N=C=CCCCO  7.9 ± 0.7
COC[N+]#CCC1CCO1  12.6 ± 0.7

---

C[C@@]12NCC(=O)C(=N)[C@@H]1[SiH2]2  0.0
CC1=[NH+]CC([O-])=C(N)C1=[SiH2]  2.0 ± 2.1
CC12NCC(=O)C(N)=C1[SiH2]2  4.8 ± 0.7
C[C@@]12[SiH2]C1=C(N)[C@@]1(O)CN12  37.5 ± 0.7
C[C@@]12NC[C@@]3(O)C(=N)[C@@]13[SiH2]2  42.7 ± 0.7
C[C@@]12NC[C@]3(O)C(=N)[C@]13[SiH2]2  60.5 ± 0.8

---

C[C@H]1C=NN[C@@]1(C)N  0.0
C[C@@]1(N)NN[C@@H]2C[C@@H]21  26.0 ± 0.6
C/C(N)=C/C[CH-][NH+]=N  33.7 ± 0.6

---

CCC1(C=C=O)COB1C  0.0
CCC1=C=C(O)B(C)OC1  20.6 ± 0.7
CCC1(C#CO)COB1C  28.6 ± 0.7
CBC(C#CO)(C=O)CC  60.9 ± 0.7

---

C=N/C(=C/C)C(=O)C=O  0.0
C=CC1=NCOC=CO1  3.5 ± 0.6
C=C[C@@]1(N=C)O[C@@H]1C=O  17.7 ± 0.6
C=C/C(=N/C)OC=C=O  20.1 ± 0.6

---

C[C@@H]1COC=C[C@@]1(Br)C#N  0.0
C=C(C)C(Br)(C#N)CC=O  8.0 ± 0.7
C=C(C)C(Br)(C#N)/C=C\O  14.8 ± 0.7
C[C@@H]1[C@@H]2OC[C@@H]2[C@@]1(Br)C#N  30.6 ± 0.7
C=CCO/C=C\C(Br)=C=N  51.5 ± 0.7

---

CS/C=N/C(C)=S  0.0
C=C(S)N(C)C=S  7.1 ± 0.5
C=C(S)/N=C/SC  9.7 ± 0.5
CSC1CC(S)=N1  15.3 ± 0.5
C=C([S-])/[NH+]=C/SC  24.9 ± 0.5

---

CC1=CC(C)N(C)CN1S  0.0
C=C(NCNC)/C(S)=C\C  7.1 ± 0.7
C/C=C/C(C)=[N+](\[S-])CNC  11.9 ± 0.7
CC=C=C(C)N(S)CNC  31.3 ± 0.7

---

C[C@@H]1CCCN[C@H](O)C1  0.0
C[C@@H]1CCCO[C@@H](N)C1  1.4 ± 0.6
C[C@@H]1C[C@H](C)[C@H]1[C@H](N)O  9.9 ± 0.6
C=CC[C@@H](C)C[C@H](N)O  10.8 ± 0.6